Easiest reactions found, calculated (gas phase, electronic energies; reactants and products apart; machine-learned potential)

CC1(F)CP1O.Oc1ncc[nH]1

| product | barrier (kcal/mol) | reaction energy (kcal/mol) | kind |
|---|---|---|---|
| C=C(C)P(O)n1cc[nH]c1=O.F | 11.1 ± 0.8 | -32.9 ± 0.8 |  |
| C[C@](F)(C[P-]O)[C@]1(O)N=CC=[NH+]1 | 45.2 ± 2.2 | 20.4 ± 2.2 |  |

* * *

N=COC#CN=S

| product | barrier (kcal/mol) | reaction energy (kcal/mol) | kind |
|---|---|---|---|
| C#N.O=C=CN=S | 15.5 ± 2.1 | -30.3 ± 2.1 | loss of hydrogen cyanide |
| N=CC(=C=O)N=S | 37.6 ± 2.1 | -43.0 ± 2.1 | [1,3] shift of a group |
| N#CC(=S)OC=N | 47.1 ± 2.1 | -66.8 ± 2.1 | [1,3] shift of a group |